Isomers, calculated energies in kcal/mol (gas phase, electronic energies; best shapes found)

isomer,energy
c1cnncn1,0.0
C=C/N=N\C#N,35.6 ± 0.4
C1=NCC=NN=1,54.7 ± 0.4

---

isomer,energy
CC(=N)C=C(C)C,0.0
C=C(C)/C=C(/C)N,1.0 ± 0.5
C=C(N)C=C(C)C,3.7 ± 0.5
CC1=CC(C)(N)C1,14.4 ± 0.5
C=C(C)[CH-]C(=C)[NH3+],57.5 ± 0.5

---

isomer,energy
C/C=C1/SNOC1C,0.0
C=C/C(=C\C)SNO,9.2 ± 0.6
CC1CC=C1SNO,17.2 ± 0.6
C=C/C(CC)=[S+]/N[O-],33.4 ± 2.1

---

isomer,energy
CC1(O)C(=O)/C(=C\[SiH3])NN1S,0.0
CC(O)(C(=O)C#C[SiH3])N(N)S,20.7 ± 0.8
CC(O)(C(=O)C#C[SiH3])N([NH3+])[S-],39.1 ± 0.8

---

isomer,energy
C=CC1(O)COC1=O,0.0
O=C/C=C\C(=O)CO,0.2 ± 0.3
O=C=C/C=C(\O)CO,5.6 ± 0.4
O=C=C/C=C(/O)CO,8.9 ± 0.3
O=C1C=CC1(O)CO,11.5 ± 0.3
O=C1C[C@H]2OC[C@@]12O,22.7 ± 0.3
O=C1C[C@H]2O[C@@]12CO,26.9 ± 0.3

---

isomer,energy
C=C1C=CN(N)C1=S,0.0
C=C1CC=[N+]([NH-])C1=S,29.1 ± 0.6
N/N=C/C=C1/CC1=S,49.6 ± 0.6
C=C1C=[C-]N([NH3+])C1=S,67.9 ± 0.6

---

isomer,energy
O=C=NSc1ccco1,0.0
O=C1C=C=CC(=O)SN1,15.7 ± 0.6
C#CCC(=O)SN=C=O,18.9 ± 0.6
O=C1C=C=CC(O)=NS1,23.5 ± 0.6
O=C=NSC1C=C=CO1,69.3 ± 0.6

---

isomer,energy
CPC/C(C)=C\N,0.0
CPCC(C)C=N,1.3 ± 0.5
CP[C@H]1[C@H](C)[C@H]1N,11.4 ± 0.5

---

isomer,energy
CB1OC(=O)[C@H](C)[C@@H]1C#N,0.0
CB1OC(O)=C(C)C1C#N,19.2 ± 0.7
CB(O)C(C#N)C(C)=C=O,26.5 ± 0.7
CB(O)N=C=CC(C)=C=O,33.2 ± 0.7
C/[B-](O)=C(/C#[NH+])C(C)=C=O,44.0 ± 0.7
CB(O)O[C]/C(C)=C\C#N,48.7 ± 0.7

---

isomer,energy
C[C@]1(F)CC=CC[C@@H]1O,0.0
C[C@]1(F)C[C@H]2CC[C@@H]1O2,0.0
C[C@]1(F)CC[C@H]2C[C@@H]1O2,15.7 ± 0.6
CC(F)C/C=C\CC=O,17.5 ± 0.6
C=CCCC(C)(F)C=O,17.7 ± 0.6
C=CCCC(O)C(=C)F,30.1 ± 0.6